Computed reactions, easiest found (gas phase, no zero-point energy; relative to separate molecules; products apart, ions in contact; closed-shell steps only)

reactant: CN.CS(=O)(=O)OCN
product: CNS(C)(=O)(O)OCN
reaction energy: 2.42 ± 0.03 eV
barrier: 2.59 ± 0.03 eV

---

reactant: C/N=C/N(P)P(C=N)C(O)[SiH3]
product: C/N=C/N(P)/P=C\N.O=C[SiH3]
reaction energy: 0.89 ± 0.03 eV
barrier: 1.77 ± 0.03 eV

reactant: C/N=C/N(P)P(C=N)C(O)[SiH3]
product: C/N=C/N1[PH]2=P1(C(O)[SiH3])C2N
reaction energy: -0.26 ± 0.03 eV
barrier: 2.07 ± 0.03 eV

---

reactant: C=[N+](C)[O-].CS(=O)(=O)OCCl
product: CN1COS(C)(=O)(OCCl)O1
reaction energy: 1.17 ± 0.03 eV
barrier: 1.61 ± 0.03 eV

reactant: C=[N+](C)[O-].CS(=O)(=O)OCCl
product: C=O.CN(CCl)OS(C)(=O)=O
reaction energy: -0.04 ± 0.03 eV
barrier: 1.92 ± 0.03 eV

reactant: C=[N+](C)[O-].CS(=O)(=O)OCCl
product: C=[N+](C)OC.O=S([O-])OCCl
reaction energy: 0.35 ± 0.03 eV
barrier: 2.89 ± 0.03 eV

reactant: C=[N+](C)[O-].CS(=O)(=O)OCCl
product: C=NC.COS(=O)(=O)OCCl
reaction energy: -1.11 ± 0.03 eV
barrier: 3.49 ± 0.03 eV

---

reactant: CC1NC2=CN2C[SiH2]1
product: CC1N[C]C=NC[SiH2]1
reaction energy: -1.10 ± 0.02 eV
barrier: 0.64 ± 0.02 eV

reactant: CC1NC2=CN2C[SiH2]1
product: CC1NC2=[N+]([CH-][SiH2]1)C2
reaction energy: -0.05 ± 0.03 eV
barrier: 1.75 ± 0.03 eV

---

reactant: Cc1nc(O)[nH]c1O
product: Cc1[nH]c(=O)[nH]c1O
reaction energy: -0.38 ± 0.02 eV
barrier: 1.90 ± 0.02 eV

reactant: Cc1nc(O)[nH]c1O
product: CC1=NC(O)N=C1O
reaction energy: 0.26 ± 0.02 eV
barrier: 2.23 ± 0.02 eV

reactant: Cc1nc(O)[nH]c1O
product: Cc1nc(O)n[c-]1[OH2+]
reaction energy: 2.66 ± 0.02 eV
barrier: 3.00 ± 0.02 eV

reactant: Cc1nc(O)[nH]c1O
product: CC(=C=O)/N=C(\N)O
reaction energy: 0.84 ± 0.02 eV
barrier: 3.04 ± 0.02 eV

reactant: Cc1nc(O)[nH]c1O
product: Cc1[n-]c([OH2+])nc1O
reaction energy: 2.61 ± 0.02 eV
barrier: 3.15 ± 0.02 eV

---

reactant: CC1CCP1O.COC1CP1F
product: COC1CP12(F)CCC(C)P2O
reaction energy: -0.42 ± 0.04 eV
barrier: 2.38 ± 0.04 eV

---

reactant: C=C(CO)C1CN(C)O1
product: C=C(C=O)CO.C=NC
reaction energy: -1.20 ± 0.03 eV
barrier: 1.79 ± 0.09 eV

---

reactant: Oc1ccccn1
product: O=c1cccc[nH]1
reaction energy: 0.03 ± 0.02 eV
barrier: 1.64 ± 0.02 eV

reactant: Oc1ccccn1
product: O=C1CC=CC=N1
reaction energy: 1.08 ± 0.02 eV
barrier: 3.24 ± 0.02 eV

reactant: Oc1ccccn1
product: OC1=NC=C=CC1
reaction energy: 3.19 ± 0.02 eV
barrier: 4.96 ± 0.02 eV